Addition, calculated barrier and reaction energy (gas phase, electronic energies; relative to separate molecules; closed-shell steps only; from a machine-learned potential)

barrier, reaction energy in kcal/mol
C=C/C=C\C.[SiH4]>>C=CC([SiH3])CC  58.6 ± 0.5  -25.4 ± 0.4
C=C/C=C/C1CC1.CS>>CSC/C=C\CC1CC1  35.9 ± 0.6  -16.4 ± 0.6
C/C=C\CF.O=CO>>CC(/C=C\F)C(O)O  43.9 ± 0.6  -2.7 ± 0.6
C=C(C)CCO.C=P>>C/C(=C\CO)CCP  20.8 ± 0.6  -22.7 ± 0.6
C=CC.CBC>>CCCB(C)C  0.2 ± 0.4  -32.5 ± 0.4
C=CC(=C)C.CCO>>C/C=C(/C)CCCO  60.3 ± 2.0  -19.9 ± 0.3
C/C=C/CF.O=CO>>CC(/C=C\F)C(O)O  44.7 ± 0.6  -1.1 ± 0.6
C=CC=C.C=CN(C)C>>C=CN(C)CC/C=C\C  48.2 ± 2.1  -22.3 ± 0.6
C/C=C/C.CCO>>CCOC(C)CC  54.1 ± 0.3  -16.9 ± 0.3
C=C/C=C\CC#N.O=CO>>C=CCC(CC#N)OC=O  39.9 ± 0.7  -14.9 ± 0.7